Addition: 15 computed examples (electronic energies, gas phase; relative to separate molecules; closed-shell steps only; ±0.04 eV)

(barrier, reaction energy; eV)
- O=C1CCCO1.S=C=C1C=CC1 → O[C@]1([C@@H]2C=CC2=C=S)CCCO1: 2.03, -0.21
- C/C=C(/Cl)C#N.N=C/C=C(\S)Cl → C=C[C@](Cl)(C#N)[C@@H](C=N)[C@H](S)Cl: 1.88, -0.34
- C/C=C(/Cl)C#N.N=C/C=C(\S)Cl → C[C@H]([C@H](Cl)C#N)[C@H](C=N)C(=S)Cl: 1.17, -0.91
- N#Cc1ccco1.O=NSCO → N#CC1=CC[C@H]([C@@H](O)SN=O)O1: 4.08, -0.34
- C=C1C=CN=N1.CNCP(C)O → CNCP(C)(=O)Cc1ccn[nH]1: -0.04, -2.99
- C=CNC(=C)C.O=CC1COC1 → C=CNC(=C)COCC1COC1: 2.12, -0.20
- CNSB(C)O.[S-]C1=NC[O+]=C1 → CNSB(C)OC1OCN=C1S: 0.17, -1.41
- NSC(N)=C=O.S=C=CC(=S)Br → NSC(N)C(=O)SC#CC(=S)Br: 1.12, -0.70
- C#CC1CC1=S.C=C(Br)N=C=N → C#C[C@H]1C(=S)[C@@H]1C/C(Br)=N\C=N: 2.58, -0.89
- CC1=CC1C.O=COC(O)Cl → CC1=C(C)C1OCOC(O)Cl: 1.67, -0.20
- C=C(CC)CS.CON1CC1=O → C/C=C(/CS)CC1(O)CN1OC: 1.14, -1.19
- C=C/C=C/Cl.N=C1C=NC1=O → N=C1C(=O)N=C1C/C=C\CCl: 1.36, -1.22
- C#CCC1C=C1.CC/C=C(/Cl)Br → C#CC[C@H]1C[C@H]1[C@](Cl)(Br)/C=C/C: 1.32, -2.23
- CS/C(S)=N\Cl.NC1=CC=NC1 → CS[C@](S)(NCl)[C@H]1C=NCC1=N: 1.06, -0.40
- CC(Cl)C1=CC1.C[SiH2]C(F)=S → C/[SiH]=C(\F)SC1(C(C)Cl)CC1: 0.84, -1.03